Calculated reactions, lowest barriers found (gas phase, no zero-point energy; reactants and products apart; closed-shell steps only)

product, barrier, reaction energy (kcal/mol)

Start: F.FC(F)(F)O/C=C/CCl
FC(CCCl)OC(F)(F)F	45 ± 1	-21 ± 1  (addition)
FC(CCl)COC(F)(F)F	53 ± 1	-14 ± 1  (addition)
F/C=C/CCl.OC(F)(F)F	66 ± 1	2 ± 1

Start: O/C=C\CCl.O=[O+][O-]
O[C@@H]1OOO[C@@H]1CCl	2 ± 1	-59 ± 1  ([3+2] cycloaddition)
O=CC(CCl)OOO	7 ± 2	-50 ± 1  (addition)

Start: Oc1ccccc1.S/C=C/CCl
O[C@]12C=C[C@H](C=C1)[C@@H](CCl)[C@@H]2S	34 ± 1	1 ± 1  ([4+2] cycloaddition)
OC1=CC=CC[C@@H]1[C@@H](C=S)CCl	42 ± 1	9 ± 1  (addition)
OC1=CC[C@@H]([C@@H](C=S)CCl)C=C1	43 ± 1	10 ± 1  (addition)
OC1=CC=CC[C@@H]1[C@H](C=S)CCl	45 ± 1	8 ± 1  (addition)
SCC(CCl)Oc1ccccc1	51 ± 1	-16 ± 1  (addition)
O[C@@H]1C=CC=C[C@H]1[C@@H](S)/C=C/Cl	60 ± 1	15 ± 1  (addition)

Start: C#[N+][O-].O/C=C/CCl
O[C@@H]1ON=C[C@H]1CCl	12 ± 1	-49 ± 1  ([3+2] cycloaddition)

Start: C=CC1=C(OC)COC(=S)S1
C=CC(=S)C(=C)OC.O=C=S	25 ± 1	-8 ± 1  (retro-[4+2] cycloaddition)
COC12CC=C1SC(=S)OC2	52 ± 1	11 ± 1  (ring closure (ring of 4))
CC/C=C1/SC(=S)OCC1=O	54 ± 2	-20 ± 1  ([1,5] shift of a group)

Start: O=C1CC[C@@H]2O[C@@]1(Br)[C@@H]2F
O=C1[C@H](F)[C@@H]2CC[C@@]1(Br)O2	50 ± 1	-10 ± 1
O=C(Br)C(=O)CC/C=C\F	54 ± 1	-5 ± 1
O=CCCC(=O)/C(Br)=C/F	55 ± 1	0 ± 1
O=C1CC=C[C@@H](F)[C@@]1(O)Br	64 ± 1	-17 ± 1
OC1=CC[C@@H]2O[C@@]1(Br)[C@@H]2F	73 ± 1	10 ± 1  ([1,3] hydrogen shift)
O=C1CC[C@@H]2[OH+][C@@]1(Br)[C-]2F	89 ± 1	86 ± 1  (hydrogen shift)

Start: CO[C@@]1(F)OC(CF)=C[Si@H]1C
COc1oc(CF)c[si]1C.F	56 ± 1	37 ± 1  (loss of hydrogen fluoride)
COC(F)/[Si](C)=C\C(=O)CF	64 ± 1	25 ± 1
COC1(F)[O+]=C(CF)C[Si-]1C	69 ± 1	46 ± 1  ([1,2] hydrogen shift)
C[C@H](C(=O)CF)[Si@@H](C)C(=O)F	73 ± 1	-24 ± 1
CO[C@](O)(F)[Si@H](C)C=C=CF	79 ± 1	27 ± 1

Start: CS/C=C\CCl.P
CSC(P)CCCl	41 ± 2	-24 ± 1  (addition)
CSCC(P)CCl	47 ± 1	-24 ± 1  (addition)